Isomers, calculated energies in kcal/mol (gas phase, no zero-point energy; best shapes found; ±0.6 kcal/mol)

| isomer | energy |
|---|---|
| C=C/C(N)=C/SC | 0 |
| C/C=C(/N)C1CS1 | 0 |
| CSC1CC=C1N | 10 |

---

| isomer | energy |
|---|---|
| C[C@H]1C(S)=COC[C@H]1C | 0 |
| C[C@H]1C(=S)COC[C@H]1C | 3 |
| C/C=C1/COCC(C)S1 | 4 |
| C=C(S)[C@H](C)[C@H](C)C=O | 6 |
| C[C@@H]1COC[C@]2(S)C[C@H]12 | 13 |
| C=C(C)C(C)C(=S)CO | 13 |
| C/C=C(/C)COCC=S | 28 |